Computed reactions and their energies (electronic energies, gas phase; reactants and products apart; from a machine-learned potential, ±0.8 kcal/mol)

reactant: C/C(=C/O)NN.C/C=C/NCC
product: C/C(=C/O)NN.CC/C=N/CC
reaction energy: -4 kcal/mol

reactant: C/C(=C/O)NN.C/C=C/NCC
product: C=C(NN)[C@@H](O)[C@H](CC)NCC
reaction energy: -17 kcal/mol